Computed activation energies (gas phase, no zero-point energy; closed-shell steps only; machine-learned potential, ±0.03 eV)

Reactant: C[C@H]1NCN[C@@H](S)O1
Product: C[C@H]1NC[NH2+][C@@H]([S-])O1
Barrier: 1.60 eV

Reactant: C=C(CS)N1CC(N)C1=O
Product: C=C(CS)N=C=O.C=CN
Barrier: 2.43 eV

Reactant: C=C(CS)N1CC(N)C1=O
Product: C/C(CS)=N\CC(N)=C=O
Barrier: 3.02 eV

Reactant: C=C(CS)N1CC(N)C1=O
Product: C=C(CS)N1[CH-]C([NH3+])C1=O
Barrier: 3.10 eV

Reactant: C=C(CS)N1CC(N)C1=O
Product: C/C(CS)=[N+]1/CC(N)=C1[O-]
Barrier: 3.11 eV

Reactant: C=C(CS)N1CC(N)C1=O
Product: C/C(CS)=N\CC=N.[C-]#[O+]
Barrier: 3.26 eV

Reactant: O=S=C1NC1=O
Product: O=C1N=C1SO
Barrier: 0.54 eV

Reactant: O=S=C1NC1=O
Product: N=C1SOC1=O
Barrier: 0.85 eV

Reactant: O=S=C1NC1=O
Product: O=C1NC12OS2
Barrier: 1.77 eV

Reactant: O=S=C1NC1=O
Product: O=C=NC=S=O
Barrier: 2.51 eV